Computed reactions, easiest found (gas phase, electronic energies; products apart; closed-shell steps only)

C=C(C)C(P)N1CO1
1. C=C(C)/C=N\P.C=O; energy change -27.5 ± 0.6 kcal/mol, barrier 33.1 ± 0.6 kcal/mol  (loss of formaldehyde)
2. C=C(C)C(P)NC=O; energy change -65.6 ± 0.6 kcal/mol, barrier 33.3 ± 2.1 kcal/mol
3. C=C(C)/C=N\COP; energy change -45.5 ± 0.6 kcal/mol, barrier 43.8 ± 0.6 kcal/mol
4. C=C(C)/C(P)=N/CO; energy change -47.1 ± 0.6 kcal/mol, barrier 46.9 ± 2.1 kcal/mol
5. C=C(C)/C(P)=N\CO; energy change -43.2 ± 0.6 kcal/mol, barrier 49.8 ± 0.6 kcal/mol

---

ClC#C/C(Cl)=C\Cl
1. ClC=C=C=C(Cl)Cl; energy change 6.0 ± 0.5 kcal/mol, barrier 67.5 ± 0.5 kcal/mol  ([1,3] shift of a group)
2. ClC1=CC1=C(Cl)Cl; energy change 20.1 ± 0.5 kcal/mol, barrier 82.8 ± 2.1 kcal/mol